Easiest reactions found, calculated (gas phase, electronic energies; ±0.7 kcal/mol)

{
 "reactant": "CC1=C=C(C)C(N)CC1=O",
 "reactions_kcal_mol": [
  {
   "product": "CC1=[C-][C@@]2(C)[NH2+][C@@H]1CC2=O",
   "barrier": 29.4,
   "reaction_energy": 27.8,
   "type": "ring closure (ring of 5)"
  },
  {
   "product": "C=C1C=C(C)C(N)CC1=O",
   "barrier": 55.2,
   "reaction_energy": -38.2,
   "type": "[1,3] hydrogen shift"
  }
 ]
}